Calculated reactions, lowest barriers found (gas phase, no zero-point energy; relative to separate molecules; products apart, ions in contact; closed-shell steps only)

Reactions of O=C1C=NCON1
- OC1=NOCN=C1: energy change 5 ± 1 kcal/mol, barrier 48 ± 1 kcal/mol  ([1,3] hydrogen shift)
- NO/C=N\C=C=O: energy change 29 ± 1 kcal/mol, barrier 61 ± 1 kcal/mol
- NC(=O)/C=N\C=O: energy change -42 ± 1 kcal/mol, barrier 67 ± 2 kcal/mol
- N=C1C=NCOO1: energy change 31 ± 1 kcal/mol, barrier 68 ± 2 kcal/mol  ([1,3] shift of a group)
- N=C(O)/C=N\C=O: energy change -29 ± 1 kcal/mol, barrier 70 ± 1 kcal/mol
- OC1=C=NCON1: energy change 59 ± 1 kcal/mol, barrier 73 ± 1 kcal/mol  ([1,3] hydrogen shift)
- C=NCC(=O)N=O: energy change 34 ± 2 kcal/mol, barrier 80 ± 1 kcal/mol

Reactions of CO[C@H](C)O[C@](S)(CO)N=O
- CO[C@H](C)O[C@]([S-])(CO)[NH+]=O: energy change 6 ± 1 kcal/mol, barrier 21 ± 1 kcal/mol  ([1,3] hydrogen shift)
- COC(C)O.O=NC(=S)CO: energy change 14 ± 1 kcal/mol, barrier 36 ± 1 kcal/mol
- COC(C)[O-].O=NC(=[SH+])CO: energy change 58 ± 2 kcal/mol, barrier 66 ± 2 kcal/mol  (dissociation)

Reactions of O/C(F)=N/CS.O[C@]1(Cl)[C@@H]2OP21
- Cl.O=C(F)NCS.O=C1C2OP12: energy change -11 ± 1 kcal/mol, barrier -2 ± 1 kcal/mol  (loss of hydrogen chloride)

Reactions of CC(=O)OCC(=N)OCC(=O)O
- COC(=N)COC(C)=O.O=C=O: energy change -8 ± 1 kcal/mol, barrier 79 ± 1 kcal/mol  (loss of carbon dioxide)
- C=C=O.N=C(CO)OCC(=O)O: energy change 40 ± 1 kcal/mol, barrier 79 ± 1 kcal/mol  (loss of ketene)
- CC(=O)OCC(=N)OC=C=O.O: energy change 46 ± 1 kcal/mol, barrier 82 ± 1 kcal/mol  (loss of water)
- CC(=O)OC=C=N.O=C(O)CO: energy change 41 ± 1 kcal/mol, barrier 85 ± 1 kcal/mol
- C.O=C(O)COC1=NC(=O)OC1: energy change 5 ± 1 kcal/mol, barrier 100 ± 1 kcal/mol  (loss of methane)